Calculated start, saddle point and product (electronic energies, gas phase; ±0.4 kcal/mol)

C=C(C)CSS → CC1(C)CS1=S

Start (Å)
C -1.49 0.34 -0.34
C -0.29 0.42 0.24
C -0.07 0.14 1.70
C 0.92 0.74 -0.57
S 1.98 -0.73 -0.85
S 0.83 -1.84 -2.11
H -2.37 0.09 0.23
H -1.62 0.54 -1.39
H -1.00 -0.14 2.19
H 0.65 -0.67 1.83
H 0.34 1.02 2.20
H 1.58 1.44 -0.05
H 0.66 1.16 -1.54
H 0.05 -2.45 -1.20

Saddle point (Å), 22.5 kcal/mol above the start
C -1.26 -0.16 -0.48
C -0.13 0.33 0.21
C 0.00 0.21 1.70
C 1.02 0.75 -0.58
S 1.76 -0.96 -0.77
S 0.53 -1.84 -2.06
H -2.09 -0.51 0.12
H -1.55 0.38 -1.38
H -0.66 -0.57 2.09
H 1.02 -0.03 2.00
H -0.28 1.15 2.16
H 1.76 1.33 -0.04
H 0.81 1.15 -1.56
H -0.75 -1.17 -1.10

Product (Å), +9.6 kcal/mol from the start
C -1.33 -0.19 -0.42
C 0.04 0.04 0.14
C 0.15 0.27 1.62
C 1.07 0.68 -0.72
S 1.37 -1.12 -0.50
S 0.82 -2.10 -2.10
H -1.89 -0.88 0.21
H -1.87 0.76 -0.45
H -0.36 -0.52 2.17
H 1.18 0.31 1.94
H -0.32 1.22 1.87
H 1.81 1.32 -0.26
H 0.81 0.89 -1.75
H -1.28 -0.60 -1.43

Changing bonds at start, saddle and product (Å; atoms numbered as listed): S6-H14 1.34, 1.73, 2.67; C1-H14 3.30, 1.30, 1.09; C2-S5 2.76, 2.49, 1.88